Easiest reactions found, calculated (gas phase, no zero-point energy; reactants and products apart; closed-shell steps only)

# N#CC(CO)(NO)[SiH2][SiH3]
- N#CC(=N)CO.O[SiH2][SiH3]: Ea = 40.8 ± 0.7 kcal/mol, ΔE -45.7 ± 0.6 kcal/mol
- C=O.N=C=C(NO)[SiH2][SiH3]: Ea = 51.1 ± 0.6 kcal/mol, ΔE 43.3 ± 0.6 kcal/mol  (loss of formaldehyde)
- N=C=C(CO)[SiH2][SiH3].N=O: Ea = 53.8 ± 0.6 kcal/mol, ΔE 46.3 ± 0.6 kcal/mol
- CC(C#N)(NO)[SiH2][SiH2]O: Ea = 77.6 ± 0.7 kcal/mol, ΔE -38.6 ± 0.6 kcal/mol
- N=C1OCC1(NO)[SiH2][SiH3]: Ea = 79.5 ± 0.7 kcal/mol, ΔE 10.8 ± 0.6 kcal/mol
- N=C1ONC1(CO)[SiH2][SiH3]: Ea = 82.9 ± 0.7 kcal/mol, ΔE 10.0 ± 0.6 kcal/mol
- N#CC(CO)[SiH2][SiH3].N=O: Ea = 103.8 ± 0.7 kcal/mol, ΔE 26.3 ± 0.6 kcal/mol


# NC(F)=C=CO.O=CN1CO1
- N=C(F)/C(=C/O)C(O)N1CO1: Ea = -4.3 ± 0.8 kcal/mol, ΔE -48.4 ± 0.8 kcal/mol  (addition)
- N=C(F)/C(=C/O)O/C=N/CO: Ea = 19.1 ± 2.1 kcal/mol, ΔE -83.7 ± 0.8 kcal/mol
- N=C(F)/C(=C\O)O/C=N\CO: Ea = 29.2 ± 0.8 kcal/mol, ΔE -75.6 ± 0.8 kcal/mol
- N[C@](F)(C#CO)[C@H](O)N1CO1: Ea = 38.7 ± 0.8 kcal/mol, ΔE -7.3 ± 0.8 kcal/mol  (addition)
- NC(F)=C=COC(O)N1CO1: Ea = 39.2 ± 0.8 kcal/mol, ΔE -11.7 ± 0.8 kcal/mol  (addition)


# C=C1CSCC(C)=C1OC
- C=[O+][C-]1C(=C)CSCC1C: Ea = 60.3 ± 0.7 kcal/mol, ΔE 44.9 ± 0.7 kcal/mol  ([1,4] hydrogen shift)
- COC1=C2CSCC1(C)C2: Ea = 64.3 ± 0.7 kcal/mol, ΔE 37.2 ± 0.7 kcal/mol  (ring closure (ring of 4))